Lowest calculated barriers found (gas phase, no zero-point energy; reactants and products apart; closed-shell steps only)

{"reactant": "C[C@@]1(O)C=CC[C@H]1CF", "reactions_kcal_mol": [{"product": "CC1=CC=CC1CF.O", "barrier": 62.6, "reaction_energy": 10.9, "error": 0.6, "type": "loss of water"}, {"product": "C=C1CC=CC1(C)O.F", "barrier": 64.2, "reaction_energy": 11.0, "error": 0.6, "type": "loss of hydrogen fluoride"}, {"product": "CC1=C(CF)CC=C1.O", "barrier": 64.6, "reaction_energy": 8.4, "error": 0.6, "type": "loss of water"}, {"product": "C[C@@]12O[C@@H]1CC[C@H]2CF", "barrier": 72.0, "reaction_energy": 7.6, "error": 0.6}, {"product": "C=CCC(CF)C(C)=O", "barrier": 75.2, "reaction_energy": 5.0, "error": 2.1}, {"product": "CC(=O)/C=C\\CCCF", "barrier": 84.9, "reaction_energy": 3.2, "error": 0.6}, {"product": "C.O=C1C=CCC1CF", "barrier": 85.9, "reaction_energy": 3.1, "error": 0.7, "type": "loss of methane"}]}

* * *

{"reactant": "B/C=C1/CNC1=C(C)C", "reactions_kcal_mol": [{"product": "CC1(C)[BH2-]C=C2C[NH+]=C21", "barrier": 19.8, "reaction_energy": 13.1, "error": 0.6, "type": "ring closure (ring of 5)"}, {"product": "BCC12CN1C2=C(C)C", "barrier": 72.8, "reaction_energy": 28.7, "error": 0.6}]}

* * *

{"reactant": "C/C=C(\\C)C(F)=C(C)C", "reactions_kcal_mol": [{"product": "C=C(C)/C(F)=C(/C)CC", "barrier": 39.8, "reaction_energy": 2.2, "error": 0.6, "type": "[1,5] hydrogen shift"}]}

* * *

{"reactant": "O=C(O)SC1CNO1", "reactions_kcal_mol": [{"product": "O=C=O.ONCC=S", "barrier": 21.6, "reaction_energy": -14.9, "error": 0.6, "type": "loss of carbon dioxide"}, {"product": "C=N.O=CSC(=O)O", "barrier": 37.3, "reaction_energy": -32.8, "error": 2.1, "type": "retro-[2+2] cycloaddition"}, {"product": "O=C=O.SC1CNO1", "barrier": 40.3, "reaction_energy": -5.7, "error": 0.6, "type": "loss of carbon dioxide"}, {"product": "O=C(O)/[S+]=C/CN[O-]", "barrier": 45.4, "reaction_energy": 24.4, "error": 2.1, "type": "ring opening"}, {"product": "C1=CON1.OC(O)=S", "barrier": 46.7, "reaction_energy": 30.9, "error": 0.6}, {"product": "O=C(O)ONCC=S", "barrier": 49.9, "reaction_energy": -12.2, "error": 0.6}]}

* * *

{"reactant": "C1=NNN2SC=C2C1.N[C@@]12C=C[C@@H]1S2", "reactions_kcal_mol": [{"product": "N[C@]12S[C@H]1C[C@@H]2N1C=CC2=CSN2N1", "barrier": 29.2, "reaction_energy": -31.2, "error": 1.0, "type": "addition"}, {"product": "N[C@@]12C[C@H]([C@H]3CC4=CSN4N=N3)[C@@H]1S2", "barrier": 32.7, "reaction_energy": -46.7, "error": 1.0, "type": "addition"}]}

* * *

{"reactant": "O=C1C=NCC(=S)O1", "reactions_kcal_mol": [{"product": "O=C1C=NCC(=O)S1", "barrier": 43.5, "reaction_energy": -6.5, "error": 0.6, "type": "[1,3] shift of a group"}, {"product": "C=NC=C=O.O=C=S", "barrier": 47.0, "reaction_energy": 11.8, "error": 0.6, "type": "retro-[4+2] cycloaddition"}, {"product": "O=c1cncc(S)o1", "barrier": 52.1, "reaction_energy": -1.6, "error": 0.6, "type": "[1,3] hydrogen shift"}, {"product": "O=C(O)/C=N\\C=C=S", "barrier": 59.5, "reaction_energy": 13.8, "error": 0.6}, {"product": "O=C=CN1CC(=O)S1", "barrier": 60.2, "reaction_energy": 33.1, "error": 2.1, "type": "[3,3] sigmatropic shift"}, {"product": "Oc1cncc(=S)o1", "barrier": 78.3, "reaction_energy": 4.8, "error": 0.6, "type": "[1,5] hydrogen shift"}, {"product": "OC1=C=NCC(=S)O1", "barrier": 79.1, "reaction_energy": 63.2, "error": 0.6, "type": "[1,3] hydrogen shift"}]}